Substituent effects on [R]C1C=CC=CC=C1 (ring closure (ring of 4)), computed (gas phase, electronic energies; closed-shell steps only; lowest routes found; machine-learned potential, ±0.7 kcal/mol)

R = fluoro: FC1C=CC=CC=C1 → F[C@H]1C=C[C@H]2C=C[C@@H]21

| R | barrier (kcal/mol) | reaction energy (kcal/mol) |
|---|---|---|
| trifluoromethyl | 89 | 58 |
| 2-oxopropyl | 90 | 58 |
| aminomethyl | 90 | 59 |
| chloromethyl | 89 | 58 |
| difluoromethyl | 90 | 58 |
| trifluoromethoxy | 86 | 57 |
| methoxymethyl | 90 | 59 |
| fluoro | 86 | 58 |
| dihydroxyboryl | 95 | 61 |
| fluoromethyl | 90 | 59 |
| methoxy | 88 | 59 |